Easiest reactions found, calculated (electronic energies, gas phase; reactants and products apart; closed-shell steps only; machine-learned potential)

ClC1C=NO1
→ O=N/C=C/Cl: energy change -1 ± 1 kcal/mol, barrier 30 ± 1 kcal/mol  (ring opening)
→ C#N.O=CCl: energy change -46 ± 1 kcal/mol, barrier 35 ± 2 kcal/mol  (retro-[2+2] cycloaddition)
→ Cl[C@H]1[C@@H]2ON12: energy change 26 ± 1 kcal/mol, barrier 56 ± 2 kcal/mol
→ Cl.N#CC=O: energy change -42 ± 1 kcal/mol, barrier 57 ± 2 kcal/mol  (loss of hydrogen chloride)

C=C(O)C(C)=S.N1C2=C1SOS2
→ C/C([S-])=C(\O)CC12[NH+]=C1SOS2: energy change -23 ± 2 kcal/mol, barrier 4 ± 1 kcal/mol  (addition)

COCC#CCC(C)F
→ C=C=CCC(C)F.C=O: energy change 9 ± 1 kcal/mol, barrier 50 ± 1 kcal/mol  (loss of formaldehyde)
→ C/C=C/C#CCOC.F: energy change 13 ± 1 kcal/mol, barrier 61 ± 1 kcal/mol  (loss of hydrogen fluoride)
→ C=CCC#CCOC.F: energy change 18 ± 1 kcal/mol, barrier 64 ± 1 kcal/mol  (loss of hydrogen fluoride)
→ C=C=CCOC.C=CF: energy change 30 ± 1 kcal/mol, barrier 65 ± 1 kcal/mol
→ C=C=C=CC(C)F.CO: energy change 25 ± 1 kcal/mol, barrier 72 ± 1 kcal/mol  (loss of methanol)
→ C=C=C(CC(C)F)OC: energy change -4 ± 1 kcal/mol, barrier 75 ± 1 kcal/mol  ([1,3] shift of a group)

CCO/C(=C/N)SC(C)C
→ C=C.CC(C)SC(=O)CN: energy change 3 ± 1 kcal/mol, barrier 48 ± 1 kcal/mol  (loss of ethylene)
→ C=CC.CCOC(=S)CN: energy change 13 ± 1 kcal/mol, barrier 48 ± 1 kcal/mol  (loss of propene)
→ CCOC(S)(C=N)C(C)C: energy change 2 ± 1 kcal/mol, barrier 65 ± 2 kcal/mol

Cc1ncoc1Cl.N=COC#CCl
→ CC1=N[C@H]2O[C@]1(Cl)C(OC=N)=C2Cl: energy change -36 ± 1 kcal/mol, barrier 21 ± 1 kcal/mol  ([4+2] cycloaddition)
→ C=C1N=COC1(Cl)/C(=C/Cl)OC=N: energy change -44 ± 1 kcal/mol, barrier 34 ± 1 kcal/mol  (addition)
→ C=C1N=COC1(Cl)NCOC#CCl: energy change -4 ± 1 kcal/mol, barrier 50 ± 1 kcal/mol  (addition)

COC1(CN)CN1C
→ C/N=C/C(CN)OC: energy change -15 ± 1 kcal/mol, barrier 62 ± 2 kcal/mol
→ CN1C/C1=C\N.CO: energy change 27 ± 1 kcal/mol, barrier 79 ± 1 kcal/mol  (loss of methanol)
→ CN1C=C1CN.CO: energy change 56 ± 1 kcal/mol, barrier 83 ± 1 kcal/mol  (loss of methanol)

CCC(Br)(CN)SC[SiH2]C
→ Br.C/C=C(\CN)SC[SiH2]C: energy change 23 ± 1 kcal/mol, barrier 33 ± 1 kcal/mol  (loss of hydrogen bromide)
→ C[SiH2]Br.[CH2-]/[S+]=C(\CC)CN: energy change 29 ± 1 kcal/mol, barrier 48 ± 1 kcal/mol
→ CCC(Br)(CN)S[SiH](C)C: energy change -25 ± 1 kcal/mol, barrier 72 ± 1 kcal/mol
→ CC[SiH2]SC(Br)(CC)CN: energy change -12 ± 1 kcal/mol, barrier 79 ± 1 kcal/mol
→ C=N.CCC(Br)SC[SiH2]C: energy change 24 ± 1 kcal/mol, barrier 104 ± 1 kcal/mol

CC1=CS[C@H](S)[C@@H](C)[C@@H]1N
→ CC1[CH-][S+]2SC2C(C)C1N: energy change 27 ± 1 kcal/mol, barrier 34 ± 1 kcal/mol
→ C/C(=C/S)[C@@H](N)[C@H](C)C=S: energy change 21 ± 1 kcal/mol, barrier 41 ± 1 kcal/mol
→ CC1=C[SH+]C([S-])C(C)C1N: energy change 39 ± 1 kcal/mol, barrier 42 ± 1 kcal/mol  ([1,3] hydrogen shift)
→ C[C@H]1[C@H](N)[C@](C)(C=S)[C@@H]1S: energy change 20 ± 1 kcal/mol, barrier 64 ± 2 kcal/mol  ([1,3] shift of a group)
→ CCC(N)/C(C)=C\SC=S: energy change 16 ± 1 kcal/mol, barrier 80 ± 1 kcal/mol
→ C[C@@H]1[C@@H](S)SC[C@@]2(C)N[C@@H]12: energy change 11 ± 1 kcal/mol, barrier 81 ± 1 kcal/mol